Easiest reactions found, calculated (gas phase, no zero-point energy; products apart; ±3 kJ/mol)

{
 "reactant": "C=C(CC)OC(N)CO",
 "reactions_kj_mol": [
  {
   "product": "CCC(C)=O.N=CCO",
   "reaction_energy": 19,
   "barrier": 156
  },
  {
   "product": "CCC(C)=O.N/C=C\\O",
   "reaction_energy": 20,
   "barrier": 184
  },
  {
   "product": "C=C(O)CC.N=CCO",
   "reaction_energy": 67,
   "barrier": 207
  },
  {
   "product": "CC[C@@]1(C)OC[C@@H](N)O1",
   "reaction_energy": -62,
   "barrier": 208
  },
  {
   "product": "CC[C@@H]1COC[C@@H](N)O1",
   "reaction_energy": -12,
   "barrier": 346
  }
 ]
}